Easiest reactions found, calculated (gas phase, electronic energies; products apart; closed-shell steps only)

Reactions of CC1CC=C1O

| product | barrier (kJ/mol) | reaction energy (kJ/mol) | kind |
|---|---|---|---|
| C=C/C(O)=C/C | 147 ± 1 | -38 ± 1 | ring opening |
| CC1CCC1=O | 276 ± 1 | -62 ± 1 |  |
| CCCC=C=O | 311 ± 1 | -48 ± 1 |  |
| O[C@]12CC[C@H]1C2 | 348 ± 1 | 46 ± 1 |  |


Reactions of COC(C)(C)SC(C)(C)O

| product | barrier (kJ/mol) | reaction energy (kJ/mol) | kind |
|---|---|---|---|
| C=O.C[C-](C)[SH+]C(C)(C)O | 318 ± 3 | 308 ± 3 | loss of formaldehyde |
| C.COC(C)(C)SC(C)=O | 370 ± 3 | 11 ± 3 | loss of methane |


Reactions of C/C=C(\C)OC(C)O

| product | barrier (kJ/mol) | reaction energy (kJ/mol) | kind |
|---|---|---|---|
| CC=O.CCC(C)=O | 135 ± 1 | 0 ± 1 | loss of acetaldehyde |
| C/C=C(\C)O.CC=O | 192 ± 1 | 48 ± 1 | loss of acetaldehyde |
| C=CO.CCC(C)=O | 197 ± 1 | 39 ± 1 |  |
| C/C=C(\C)O.C=CO | 260 ± 1 | 87 ± 1 |  |
| C=CO/C(C)=C/C.O | 286 ± 1 | 86 ± 1 | loss of water |